Lowest calculated barriers found (gas phase, no zero-point energy; reactants and products apart; closed-shell steps only; machine-learned potential)

reaction, barrier, reaction energy (kcal/mol)
C#COC1=CON1F.OCC(=S)C1=NOO1>>C=C(OCC(=S)C1=NOO1)OC1=CON1F  44.0 ± 1.1  -45.9 ± 1.1
CCC1(Cl)O/C1=N\N>>CC/C(Cl)=C(\[O-])N=[NH2+]  18.2 ± 0.6  -7.1 ± 2.1
CCC1(Cl)O/C1=N\N>>CCC(=O)Cl.[C-]#[N+]N  21.8 ± 0.6  -2.0 ± 0.6